Calculated reactions, lowest barriers found (gas phase, electronic energies; products apart; closed-shell steps only)

reaction, barrier, reaction energy (kJ/mol)
CC#C[C@H]1N[C@H]1SC >> CC#CCC(=N)SC  230 ± 9  -102 ± 2
CC#C[C@H]1N[C@H]1SC >> CC#C/C=C(/N)SC  240 ± 2  -82 ± 2
CC#C[C@H]1N[C@H]1SC >> CC#CC(=N)CSC  253 ± 9  -83 ± 2
CC#C[C@H]1N[C@H]1SC >> CC#CC1C=N1.CS  281 ± 3  129 ± 2
CC#C[C@H]1N[C@H]1SC >> C=C=C=CC(N)SC  325 ± 9  -7 ± 2
CC#C[C@H]1N[C@H]1SC >> C/C=C1\[C@@H]2[C@H](SC)N12  356 ± 2  51 ± 2
CP(C)[C@H]1N[C@H]1c1ccc(F)cc1 >> CP(C)C(=N)Cc1ccc(F)cc1  249 ± 9  -70 ± 4
CP(C)[C@H]1N[C@H]1c1ccc(F)cc1 >> CP(C)CC(=N)c1ccc(F)cc1  251 ± 9  -87 ± 4
CP(C)[C@H]1N[C@H]1c1ccc(F)cc1 >> CP(C)C/N=C/c1ccc(F)cc1  278 ± 4  -56 ± 4
F[C@H]1N[C@@H]1c1ccc(Cl)cc1 >> F/C=[NH+]/[CH-]c1ccc(Cl)cc1  152 ± 3  102 ± 3
F[C@H]1N[C@@H]1c1ccc(Cl)cc1 >> Clc1ccc(C2C=N2)cc1.F  249 ± 3  86 ± 3
F[C@H]1N[C@@H]1c1ccc(Cl)cc1 >> F/C=N/Cc1ccc(Cl)cc1  252 ± 3  -53 ± 3
F[C@H]1N[C@@H]1c1ccc(Cl)cc1 >> FC1[NH2+][C-]1c1ccc(Cl)cc1  257 ± 3  190 ± 3
F[C@H]1N[C@@H]1c1ccc(Cl)cc1 >> N=C(F)/C=C1/C=CC(Cl)=CC1  297 ± 3  4 ± 3
F[C@H]1N[C@@H]1c1ccc(Cl)cc1 >> FC1NC1=C1C=CC(Cl)C=C1  446 ± 4  149 ± 3
c1ccc(O[C@H]2N[C@H]2C2CCC2)cc1 >> C(=[NH+]\[CH-]C1CCC1)/Oc1ccccc1  194 ± 4  108 ± 4
c1ccc(O[C@H]2N[C@H]2C2CCC2)cc1 >> C1=NC1C1CCC1.Oc1ccccc1  277 ± 4  102 ± 4
COC(=O)[C@H]1N[C@@H]1c1ccc(C)cc1 >> CO/C(O)=C/C(=N)c1ccc(C)cc1  316 ± 9  26 ± 4
COC(=O)[C@H]1N[C@@H]1c1ccc(C)cc1 >> COC(=O)C1C=N1.Cc1ccccc1  468 ± 4  154 ± 4
C#CC[C@H]1N[C@@H]1C(C)=O >> C#C/C=C\C(N)C(C)=O  268 ± 3  -37 ± 3
C#CC[C@H]1N[C@@H]1C(C)=O >> C#CCC1N/C1=C(\C)O  303 ± 3  106 ± 3
CO[C@H]1N[C@@H]1N >> COC(N)C=N  169 ± 2  -65 ± 2
CO[C@H]1N[C@@H]1N >> COC1C=N1.N  241 ± 2  100 ± 2
CO[C@H]1N[C@@H]1N >> CO.NC1C=N1  273 ± 2  107 ± 2
CO[C@H]1N[C@@H]1N >> [CH2-]/[O+]=C/C(N)N  294 ± 2  165 ± 2
CO[C@H]1N[C@@H]1N >> CNC(N)C=O  305 ± 2  -89 ± 2
CC[C@H]1N[C@@H]1c1ccco1 >> CC[CH-]/[NH+]=C/c1ccco1  172 ± 3  60 ± 3
CC[C@H]1N[C@@H]1c1ccco1 >> CCCC(=N)c1ccco1  283 ± 9  -75 ± 3
CC[C@H]1N[C@@H]1c1ccco1 >> CCC(=N)/C=C1\CC=CO1  291 ± 3  -23 ± 3
O=C(O)C[C@H]1N[C@@H]1S >> NC(C=S)CC(=O)O  141 ± 2  -47 ± 2
O=C(O)C[C@H]1N[C@@H]1S >> NC(S)/C=C\C(=O)O  244 ± 2  -45 ± 2
O=C(O)C[C@H]1N[C@@H]1S >> N=CC(S)CC(=O)O  255 ± 9  -65 ± 2
O=C(O)C[C@H]1N[C@@H]1S >> C=C(O)O.SC1C=N1  264 ± 2  246 ± 2
O=C(O)C[C@H]1N[C@@H]1S >> O=C(O)CC1C=N1.S  288 ± 2  121 ± 2
O=C(O)C[C@H]1N[C@@H]1S >> OC1(O)C[C@@H]2[C@@H](S)N21  330 ± 2  116 ± 2
N#C[C@H]1N[C@@H]1OC(F)(F)F >> N#CC/N=C/OC(F)(F)F  276 ± 3  -62 ± 3
N#C[C@H]1N[C@@H]1OC(F)(F)F >> N#CC(C=N)OC(F)(F)F  307 ± 3  -37 ± 3
N#C[C@H]1N[C@@H]1OC(F)(F)F >> N#CC(C=O)NC(F)(F)F  365 ± 3  -68 ± 3
N#C[C@H]1N[C@@H]1OC(F)(F)F >> N=C1[C@@H]2[C@@H](OC(F)(F)F)N12  381 ± 3  145 ± 3
CC(C)[C@H]1N[C@@H]1CN >> CC(C)[CH-]/[NH+]=C/CN  205 ± 2  89 ± 2
CC(C)[C@H]1N[C@@H]1CN >> CC(C)C1[NH2+][C-]1CN  273 ± 2  202 ± 2
CC(C)[C@H]1N[C@@H]1CN >> CC(C)C(C=N)CN  276 ± 9  -49 ± 2
CC(C)[C@H]1N[C@@H]1CN >> CC(C)/C=N/CCN  293 ± 2  -45 ± 2
N[C@H]1N[C@H]1F >> F.N=CC=N  119 ± 2  -16 ± 1
N[C@H]1N[C@H]1F >> FC1C=N1.N  219 ± 2  98 ± 1
N[C@H]1N[C@H]1F >> N=CC(N)F  244 ± 1  -79 ± 1
N[C@H]1N[C@H]1F >> N[C]NCF  249 ± 1  9 ± 1